Calculated reaction energies (electronic energies, gas phase; relative to separate molecules; ±0.8 kcal/mol)

reaction, reaction energy (kcal/mol)
C/C(Cl)=C(\N)O.O=C1N=CC1S -> C[C@@](Cl)(C(=N)O)[C@H]1NC(=O)[C@@H]1S | -46
C/C(Cl)=C(\N)O.O=C1N=CC1S -> C/C(Cl)=C(/O)NC(=O)C(S)C=N | -37
C/C(Cl)=C(\N)O.O=C1N=CC1S -> C[C@@](Cl)(O[C@H]1N=C[C@@H]1S)C(=N)O | -6